[R]CC(=O)O with formic acid (addition): calculated barriers for 6 substituents R (gas phase, electronic energies; relative to separate molecules; lowest routes found; from a machine-learned potential, ±0.5 kcal/mol)

R = methoxycarbonyl: COC(=O)CC(=O)O.O=CO → COC(=O)CC(=O)OC(O)O

| R | barrier (kcal/mol) | reaction energy (kcal/mol) |
|---|---|---|
| 2-oxopropyl | 15 | +1 |
| methoxy | 38 | +1 |
| phenyl | 43 | 0 |
| carboxymethyl | 35 | -2 |
| methoxycarbonyl | 14 | +1 |
| trifluoromethyl | 38 | 0 |